Calculated reactions (gas phase, no zero-point energy; relative to separate molecules; products apart, ions in contact; ±0.5 kcal/mol)

NC(=O)[C:1]#[N:2].[N+](=[NH:3])=[N-:4]>>NC(=O)[c:1]1[n:2][n:4]n[nH:3]1
formed C1-N3, N2-N4
barrier 19.0 kcal/mol   energy change -33.1 kcal/mol

NC(=O)[C:1]#[N:2].[N+](=[NH:3])=[N-:4]>>NC(=O)[C:1](=[NH:2])[N:4]=[N+]=[N-:3]
broken N3-H5; formed C1-N4, N2-H5
barrier 21.0 kcal/mol   energy change -17.6 kcal/mol

N#C[C:1](N)=[O:2].[N+](=[NH:3])=[N-:4]>>N#C[C:1](N)([OH:2])[N:4]=[N+]=[N-:3]
broken N3-H5; formed C1-N4, O2-H5
barrier 28.7 kcal/mol   energy change 3.8 kcal/mol

NC(=O)[C:1]#[N:2].[N-]=[N+:4]=[NH:3]>>N#[N:4].NC(=O)[C:1]1=[N:2][NH:3]1
broken N3-N4; formed C1-N3, N2-N3
barrier 41.0 kcal/mol   energy change -9.6 kcal/mol

NC(=O)C#[N:1].[N-]=[N+:3]=[NH:2]>>N#[N:3].NC([O-])=C=[N+:1]=[NH:2]
broken N2-N3; formed N1-N2
barrier 44.4 kcal/mol   energy change -16.1 kcal/mol

N#C[C:1](N)=[O:2].[N+](=[NH:3])=[N-:4]>>N#C[C:1]1(N)[O:2][NH:3]N=[N:4]1
formed C1-N4, O2-N3
barrier 50.9 kcal/mol   energy change 35.5 kcal/mol


FC(F)(F)[C:1]#[N:2].[BrH:3]>>FC(F)(F)[C:1](=[NH:2])[Br:3]
broken Br3-H4; formed C1-Br3, N2-H4
barrier 41.5 kcal/mol   energy change -11.8 kcal/mol

F[C:3](F)([C:1]#[N:2])[F:4].[BrH:5]>>F[C:3]1(F)[C:1]([Br:5])=[N:2]1.[FH:4]
broken C3-F4, Br5-H6; formed C1-Br5, N2-C3, F4-H6
barrier 62.6 kcal/mol   energy change 32.4 kcal/mol


C[C:3](=O)[O:2]C#[N:1].[BrH:4]>>C(=[NH:1])=[O:2].C[C:3](=O)[Br:4]
broken O2-C3, Br4-H5; formed N1-H5, C3-Br4
barrier 16.1 kcal/mol   energy change -22.6 kcal/mol

C[C:2](=O)[O:1]C#N.[BrH:3]>>C[C:2](=O)[Br:3].N#C[OH:1]
broken O1-C2, Br3-H4; formed O1-H4, C2-Br3
barrier 25.1 kcal/mol   energy change 2.0 kcal/mol

C[C:1](OC#N)=[O:2].[BrH:3]>>C[C:1](OC#N)([OH:2])[Br:3]
broken Br3-H4; formed C1-Br3, O2-H4
barrier 31.2 kcal/mol   energy change -0.6 kcal/mol


CS(C#N)=[O:1].[BrH:2]>>C[S+](C#N)[OH:1].[Br-:2]
broken Br2-H3; formed O1-H3
barrier 6.3 kcal/mol   energy change 6.1 kcal/mol

CS(=O)[C:1]#[N:2].[BrH:3]>>CS(=O)[C:1](=[NH:2])[Br:3]
broken Br3-H4; formed C1-Br3, N2-H4
barrier 37.6 kcal/mol   energy change -15.0 kcal/mol